Calculated reactions, lowest barriers found (gas phase, electronic energies; products apart; closed-shell steps only)

reaction, barrier, reaction energy (kcal/mol)
CCP(COC)OC -> C=O.CCPCOC | 82.8 ± 0.6 | +29.1 ± 0.6
OC(O)C#CCS -> O.O=CC#CCS | 46.4 ± 0.5 | +8.9 ± 0.5
OC(O)C#CCS -> C=C=C(S)C(O)O | 54.8 ± 0.5 | -6.3 ± 0.5
OC(O)C#CCS -> OC=C=C(O)CS | 61.7 ± 0.5 | -1.0 ± 0.5
OC(O)C#CCS -> OC(O)/C=C1\CS1 | 62.5 ± 0.5 | -12.0 ± 0.5
OC(O)C#CCS -> C#CCS.O=CO | 64.9 ± 0.5 | -0.7 ± 0.5
OC(O)C#CCS -> C=C=C=C(O)O.S | 70.7 ± 0.5 | +21.5 ± 0.5
OC1=C(F)OSC1 -> O=C(F)C1(O)CS1 | 23.8 ± 2.1 | -33.1 ± 0.5
CC(CCO)NO -> CC(=N)CCO.O | 58.9 ± 0.5 | -30.7 ± 0.5
CC(CCO)NO -> C/C=C/CO.NO | 68.8 ± 0.5 | +22.6 ± 0.5
CC(CCO)NO -> C=CC(C)NO.O | 74.3 ± 0.5 | +13.4 ± 0.5
CC(CCO)NO -> CC(O)NCCO | 82.3 ± 0.5 | -31.1 ± 0.5
CCN(CC(O)Br)N(C)C -> Br.CCN(CC=O)N(C)C | 31.9 ± 0.8 | +13.8 ± 0.7
CCN(CC(O)Br)N(C)C -> Br.CCN(/C=C/O)N(C)C | 41.4 ± 0.8 | +23.0 ± 0.7
CCN(CC(O)Br)N(C)C -> C=C.CN(C)NCC(O)Br | 73.2 ± 0.7 | +19.9 ± 0.7
CCN(CC(O)Br)N(C)C -> CCN(/C=C\Br)N(C)C.O | 81.3 ± 0.7 | +15.9 ± 0.7
ON1CC1Cl -> ClC1C=N1.O | 65.3 ± 0.4 | -12.9 ± 0.4
ON1CC1Cl -> ClC1=NC1.O | 68.9 ± 0.4 | -12.2 ± 0.4
ON1CC1Cl -> OC1CN1Cl | 70.2 ± 0.5 | -10.9 ± 0.4